Computed reactions and their energies (electronic energies, gas phase; closed-shell steps only; machine-learned potential, ±0.6 kcal/mol)

**C[C@@H]1O[C@H]2[C@@H](O1)N2CN**

| product | reaction energy (kcal/mol) | kind |
|---|---|---|
| C[C@H]1OC[C@@H](/N=C/N)O1 | -30.9 |  |